Easiest reactions found, calculated (gas phase, electronic energies; relative to separate molecules; products apart, ions in contact; closed-shell steps only)

From CC1=CC(=O)C1Br
* C/C(C=C=O)=C\Br, Ea = 26.6 ± 0.5 kcal/mol; energy change 1.1 ± 0.5 kcal/mol
* CC1=CC(O)=C1Br, Ea = 90.8 ± 0.5 kcal/mol; energy change 49.1 ± 0.5 kcal/mol
* C=C1C=C(O)C1Br, Ea = 93.5 ± 0.5 kcal/mol; energy change 14.8 ± 0.5 kcal/mol

---

From CC=C=C(F)C(C)F
* C=CC(F)=C=CC.F, Ea = 59.1 ± 0.6 kcal/mol; energy change 11.5 ± 0.6 kcal/mol
* C/C=C(F)/C(F)=C\C, Ea = 61.4 ± 0.6 kcal/mol; energy change -16.0 ± 0.6 kcal/mol
* CC#C/C(F)=C\C.F, Ea = 65.6 ± 0.7 kcal/mol; energy change 6.9 ± 0.6 kcal/mol
* C=CC#CC(C)F.F, Ea = 69.1 ± 0.6 kcal/mol; energy change 10.7 ± 0.6 kcal/mol
* C=CF.CCC#CF, Ea = 70.2 ± 0.6 kcal/mol; energy change 42.9 ± 0.6 kcal/mol
* CC=C=C=C(C)F.F, Ea = 74.2 ± 0.6 kcal/mol; energy change 16.9 ± 0.6 kcal/mol

---

From C#COC#CC(S)(Br)ON
* Br.C#COC#CC(=S)ON, Ea = 21.1 ± 0.7 kcal/mol; energy change 1.0 ± 0.7 kcal/mol

---

From C=C(N)/N=N/C.O=CC12ON1C(=S)CS2
* CN=[N+]=C(N)CSCC(=S)/N=C(\[O-])C=O, Ea = 13.9 ± 2.4 kcal/mol; energy change -45.0 ± 1.1 kcal/mol
* CN=[N+]=C(C)N.O=CC12ON1C([S-])=CS2, Ea = 29.7 ± 1.1 kcal/mol; energy change 17.5 ± 2.3 kcal/mol

---

From N=C1CCC1(Cl)CF
* Cl.N=C1CC/C1=C\F, Ea = 62.5 ± 0.6 kcal/mol; energy change 18.9 ± 0.6 kcal/mol
* Cl.N=C1CC=C1CF, Ea = 64.2 ± 0.6 kcal/mol; energy change 20.7 ± 0.6 kcal/mol
* C=C(Cl)CCC(=N)F, Ea = 71.8 ± 0.6 kcal/mol; energy change -12.5 ± 0.6 kcal/mol
* N#CCCC(Cl)CF, Ea = 79.7 ± 0.7 kcal/mol; energy change -21.6 ± 0.6 kcal/mol
* C=C(Cl)C(=N)CCF, Ea = 80.1 ± 2.1 kcal/mol; energy change -3.6 ± 0.6 kcal/mol
* N=C1CCCC1(F)Cl, Ea = 84.2 ± 0.6 kcal/mol; energy change -19.2 ± 0.6 kcal/mol
* CCC(Cl)(C#N)CF, Ea = 85.3 ± 0.6 kcal/mol; energy change -16.1 ± 0.6 kcal/mol

---

From CC(C)(C#CF)CN
* C=N.CC(C)=C=CF, Ea = 44.9 ± 0.6 kcal/mol; energy change 8.0 ± 0.6 kcal/mol
* CC1(C)/C(=C\F)C1N, Ea = 57.0 ± 0.6 kcal/mol; energy change -12.0 ± 0.6 kcal/mol
* CC1(CN)C/C1=C/F, Ea = 78.2 ± 2.1 kcal/mol; energy change -11.8 ± 0.6 kcal/mol
* CC(F)=C=C(C)CN, Ea = 81.3 ± 2.1 kcal/mol; energy change -17.9 ± 0.6 kcal/mol
* CC(C)(N)CC#CF, Ea = 92.4 ± 0.6 kcal/mol; energy change -3.1 ± 0.6 kcal/mol
* C=N.CC(C)C#CF, Ea = 102.0 ± 0.6 kcal/mol; energy change 23.6 ± 0.6 kcal/mol

---

From C1CNC2(COCNO2)SC1
* C=[NH+][O-].OCC1=NCCCS1, Ea = 50.4 ± 0.8 kcal/mol; energy change 18.6 ± 0.8 kcal/mol
* SCCC/N=C1\COCNO1, Ea = 50.7 ± 0.8 kcal/mol; energy change 14.0 ± 0.8 kcal/mol
* C=NOC1(CO)NCCCS1, Ea = 68.4 ± 0.8 kcal/mol; energy change 3.9 ± 0.8 kcal/mol
* N=COCC1(O)NCCCS1, Ea = 73.0 ± 0.8 kcal/mol; energy change -35.1 ± 0.8 kcal/mol
* C=CCNC1(S)COCNO1, Ea = 87.5 ± 2.2 kcal/mol; energy change 20.0 ± 0.8 kcal/mol
* CC1(ONC=O)NCCCS1, Ea = 93.9 ± 2.1 kcal/mol; energy change -11.2 ± 0.8 kcal/mol

---

From O=C1CC=NC=N1
* C=C/N=C\N=C=O, Ea = 23.5 ± 0.5 kcal/mol; energy change 3.5 ± 0.5 kcal/mol
* O=c1ccnc[nH]1, Ea = 47.9 ± 0.5 kcal/mol; energy change -26.3 ± 0.5 kcal/mol
* Oc1ccncn1, Ea = 50.2 ± 0.5 kcal/mol; energy change -25.6 ± 0.5 kcal/mol
* O=C1C2CN=CN12, Ea = 52.1 ± 0.5 kcal/mol; energy change 27.9 ± 0.5 kcal/mol
* O=c1cc[nH]cn1, Ea = 58.6 ± 0.5 kcal/mol; energy change -17.3 ± 0.5 kcal/mol